Calculated barriers (gas phase, electronic energies; relative to separate molecules; closed-shell steps only; from a machine-learned potential)

C=CC(=O)B1CCS1
- C=C.C=CC(=O)B=S: activation energy 29 ± 1 kcal/mol
- C1=C(B2CCS2)OC1: activation energy 50 ± 1 kcal/mol
- C=C=C(O)B1CCS1: activation energy 68 ± 1 kcal/mol
- C1=C2OB2SCCC1: activation energy 83 ± 1 kcal/mol
CC(N)(N)CO.N=C(O)C(=O)Cl
- CC(N)(N)COC(=O)C(=N)O.Cl: activation energy 27 ± 1 kcal/mol
- CC(N)(N)COC(O)(Cl)C(=N)O: activation energy 40 ± 1 kcal/mol
- CC(N)(N)COC(N)(O)C(=O)Cl: activation energy 44 ± 1 kcal/mol
N=C1C=C(Cl)OCO1
- N=C=CC(Cl)OC=O: activation energy 85 ± 1 kcal/mol
- C#CCl.C=O.N=C=O: activation energy 93 ± 1 kcal/mol
CC(S)P(C)C.CP1CCC1=N
- CC(SP(C)CCC=N)P(C)C: activation energy 59 ± 2 kcal/mol
- C[C@H](SN[C@@H]1CCP1C)P(C)C: activation energy 60 ± 1 kcal/mol
- CCP(C)C(=N)SC(C)P(C)C: activation energy 68 ± 1 kcal/mol